Easiest reactions found, calculated (gas phase, no zero-point energy; reactants and products apart; closed-shell steps only; from a machine-learned potential)

# COCC(O)C(C)(C)N

| product | barrier (eV) | reaction energy (eV) |
|---|---|---|
| C=C(C)C(O)COC.N | 3.15 ± 0.03 | 0.83 ± 0.03 |
| CO/C=C\C(C)(C)N.O | 3.36 ± 0.03 | 0.67 ± 0.03 |
| C.CC(C)(N)C(O)C=O | 3.93 ± 0.03 | -0.06 ± 0.03 |
| CC(C)N.COCC=O | 4.06 ± 0.03 | 0.90 ± 0.03 |
| CC(C)=N.COCCO | 4.74 ± 0.03 | 0.85 ± 0.03 |

# COC1=C2CC21.S=C(Br)C1=CC1

| product | barrier (eV) | reaction energy (eV) |
|---|---|---|
| COC1=CC[C@@]12[C@H]1C[C@]12C(=S)Br | -0.08 ± 0.04 | -3.34 ± 0.04 |
| COC1=CC[C@@H]1[C@@H]1C=C1C(=S)Br | 0.61 ± 0.04 | -3.21 ± 0.04 |

# N=C1O[C@@]1(F)[C@@]1(O)C=NC1

| product | barrier (eV) | reaction energy (eV) |
|---|---|---|
| O=C(F)C1(O)C=NC1.[C-]#[NH+] | 0.78 ± 0.03 | -0.50 ± 0.03 |
| C=N/C=C(/O)C1(F)OC1=N | 1.42 ± 0.03 | -0.37 ± 0.03 |

# C#CCCC(=O)C(=O)CC(C)=O

| product | barrier (eV) | reaction energy (eV) |
|---|---|---|
| CC(=O)CC1(O)C=C=CCC1=O | 2.48 ± 0.02 | 0.63 ± 0.02 |
| C#CCCC(=O)/C(O)=C/C(C)=O | 2.84 ± 0.02 | -0.16 ± 0.02 |
| C=C1CC1C(=O)C(=O)CC(C)=O | 3.50 ± 0.09 | 0.18 ± 0.02 |
| C#CCCC(=O)CC(C)=O.[C-]#[O+] | 3.71 ± 0.09 | 0.12 ± 0.02 |
| C.C#CCCC(=O)C(=O)C=C=O | 3.97 ± 0.02 | 0.75 ± 0.02 |

# CC(C)CCC(=N)C(F)CBr

| product | barrier (eV) | reaction energy (eV) |
|---|---|---|
| CC(C)CC/C(N)=C(\F)CBr | 2.69 ± 0.03 | 0.14 ± 0.03 |
| Br.C=C(F)C(=N)CCC(C)C | 2.74 ± 0.04 | 0.75 ± 0.03 |
| CC(C)CCC(=N)/C=C/Br.F | 2.80 ± 0.03 | 0.61 ± 0.03 |
| C=CC(C)C.N=CC(F)CBr | 3.82 ± 0.09 | 1.30 ± 0.03 |
| CCC(C)C.N#CC(F)CBr | 4.46 ± 0.03 | 0.62 ± 0.03 |

# ClC1=CCCN=C1

| product | barrier (eV) | reaction energy (eV) |
|---|---|---|
| C=C/C(Cl)=C\N=C | 1.92 ± 0.02 | 0.79 ± 0.02 |
| ClC1=CN=CCC1 | 1.96 ± 0.02 | -0.05 ± 0.02 |
| ClC1=CNCC=C1 | 2.15 ± 0.02 | 0.12 ± 0.02 |
| ClC1=CN2CC2C1 | 2.73 ± 0.02 | 0.87 ± 0.02 |
| Cl[C@@H]1[C@H]2CC=N[C@@H]12 | 2.91 ± 0.02 | 0.45 ± 0.02 |

# CCC1N/C1=N/CS

| product | barrier (eV) | reaction energy (eV) |
|---|---|---|
| C=NC(=N)C(S)CC | 1.37 ± 0.02 | -1.09 ± 0.02 |
| CCC1N/C1=[NH+]/C[S-] | 1.49 ± 0.03 | 1.05 ± 0.03 |
| C=S.CCCNC#N | 1.86 ± 0.02 | -0.26 ± 0.02 |
| CCCC(=N)/N=C/S | 1.98 ± 0.02 | -1.40 ± 0.02 |
| CCC1N=C1NCS | 3.08 ± 0.02 | -0.23 ± 0.02 |

# C=C=C1[C@H](C)CS[C@@H]1C

| product | barrier (eV) | reaction energy (eV) |
|---|---|---|
| C=CSCC(C)C#CC | 2.39 ± 0.03 | 0.84 ± 0.03 |
| C[C@H]1SC[C@H]2CCC=C21 | 4.59 ± 0.03 | -1.10 ± 0.03 |

# O=C1CCc2cnoc21

| product | barrier (eV) | reaction energy (eV) |
|---|---|---|
| N=C=C1CCC(=O)C1=O | 2.46 ± 0.03 | -0.26 ± 0.03 |
| OC1=CCc2cnoc21 | 3.32 ± 0.03 | 0.52 ± 0.03 |
| O=C=CCc1cnoc1 | 3.62 ± 0.03 | 0.70 ± 0.03 |
| O=C1C[C@@H]2[C@H]3C=NO[C@]132 | 3.75 ± 0.09 | 1.88 ± 0.03 |
| C/C=c1/cnoc1=C=O | 4.36 ± 0.03 | 1.65 ± 0.03 |
| OC1=c2oncc2=CC1 | 4.46 ± 0.03 | 1.13 ± 0.03 |

# C=CCC(=C)C(=S)S

| product | barrier (eV) | reaction energy (eV) |
|---|---|---|
| C=C1CC(C)SC1=S | 1.77 ± 0.02 | -1.06 ± 0.02 |
| C=C1CCCSC1=S | 1.98 ± 0.02 | -0.83 ± 0.02 |
| C=C=C(S)SCC=C | 2.02 ± 0.02 | 1.05 ± 0.02 |
| C=CCC1CSC1=S | 2.40 ± 0.09 | -0.28 ± 0.02 |

# CC(=O)[C@@](C)(N)S[C@@H]1CN1

| product | barrier (eV) | reaction energy (eV) |
|---|---|---|
| C/C(N)=C(/C)OCNC=S | 2.27 ± 0.03 | -0.36 ± 0.03 |
| C[C@]1(N)S[C@@H]2CN2[C@]1(C)O | 2.46 ± 0.03 | -0.12 ± 0.03 |
| C=C(SC1CN1)C(C)=O.N | 2.99 ± 0.03 | 0.77 ± 0.03 |
| C=C(O)[C@@](C)(N)S[C@@H]1CN1 | 2.99 ± 0.03 | 0.40 ± 0.03 |

# NC(=C=C(Br)CS)CCF

| product | barrier (eV) | reaction energy (eV) |
|---|---|---|
| Br.N/C(C#CCS)=C/CF | 1.13 ± 0.03 | 0.86 ± 0.03 |
| N=C(/C=C(\Br)CS)CCF | 2.10 ± 0.03 | -0.56 ± 0.03 |
| C=S.NC(C#CBr)CCF | 2.45 ± 0.03 | 1.91 ± 0.03 |